Lowest calculated barriers found (gas phase, no zero-point energy; products apart; closed-shell steps only; machine-learned potential, ±0.8 kcal/mol)

Reactant: NC1=COC2N=C12
Product: N/C(C=O)=C1C=N/1
Barrier: 15.2 kcal/mol
Reaction energy: -20.6 kcal/mol

Reactant: C=CC(CC)(NC)OCN=N
Product: C/C=C(/CC)OCN=N.C=N
Barrier: 61.5 kcal/mol
Reaction energy: +19.2 kcal/mol

Reactant: C=CC(CC)(NC)OCN=N
Product: C=C/C(=N/C)OCN=N.CC
Barrier: 107.3 kcal/mol
Reaction energy: +13.0 kcal/mol